Calculated reaction path (gas phase, electronic energies; machine-learned potential, ±0.6 kcal/mol)

CC(=O)CC[N+](C)(C)[O-] → C/C([O-])=C/C[N+](C)(C)O ([1,4] hydrogen shift)

22
reactant, positions in Å
C 2.5 1.2 0.2
N 1.4 0.2 -0.0
C 0.9 0.3 -1.4
O 2.0 -1.0 0.2
C 0.4 0.5 1.0
C -0.7 -0.5 0.9
C -1.9 -0.2 0.1
C -2.9 -1.3 -0.1
O -2.0 0.9 -0.5
H 2.1 2.2 0.0
H 2.9 1.1 1.2
H 3.3 1.0 -0.6
H 0.2 -0.5 -1.6
H 0.5 1.3 -1.6
H 1.8 0.2 -2.1
H 0.9 0.5 1.9
H -0.0 1.5 0.8
H -0.3 -1.5 0.6
H -1.1 -0.7 1.9
H -3.2 -1.7 0.9
H -3.8 -0.9 -0.7
H -2.5 -2.1 -0.7

22
transition state, 14.1 kcal/mol above the reactant
C 2.5 1.1 0.4
N 1.3 0.5 -0.2
C 1.0 1.0 -1.5
O 1.4 -0.9 -0.2
C 0.0 0.8 0.8
C -0.7 -0.5 0.9
C -1.8 -0.7 -0.0
C -2.8 -1.9 0.2
O -2.0 -0.0 -1.0
H 2.3 2.2 0.5
H 2.7 0.6 1.4
H 3.3 0.9 -0.3
H 0.0 0.6 -1.8
H 0.9 2.1 -1.5
H 1.8 0.7 -2.2
H 0.4 1.1 1.7
H -0.5 1.6 0.3
H 0.4 -1.1 0.2
H -0.8 -1.0 1.9
H -2.9 -2.1 1.3
H -3.7 -1.6 -0.2
H -2.4 -2.7 -0.2

22
product, 13.0 kcal/mol relative to the reactant
C 2.5 1.2 0.5
N 1.3 0.5 -0.1
C 1.0 0.9 -1.5
O 1.5 -0.9 -0.1
C -0.0 0.8 0.8
C -0.8 -0.5 0.9
C -1.8 -0.7 -0.1
C -2.8 -1.8 0.1
O -1.9 -0.0 -1.1
H 2.3 2.2 0.5
H 2.7 0.8 1.4
H 3.3 1.0 -0.2
H 0.1 0.4 -1.8
H 0.9 2.0 -1.5
H 1.9 0.5 -2.1
H 0.4 1.1 1.8
H -0.5 1.6 0.3
H 0.6 -1.2 0.3
H -0.9 -1.0 1.9
H -2.7 -2.3 1.1
H -3.8 -1.4 0.1
H -2.7 -2.5 -0.7

Bond lengths, start to saddle to product (Å; atoms in order): C6–H18 1.09, 1.45, 1.75; O4–H18 2.31, 1.17, 1.03


ClC1=C2CC=C2CC1 → C=CC1=C=C(Cl)CC1 (ring opening)

15
reactant, positions in Å
Cl 2.7 1.6 0.3
C 1.1 0.9 0.2
C 0.7 -0.3 -0.3
C 0.8 -1.6 -1.0
C -0.7 -1.7 -0.7
C -0.7 -0.5 -0.1
C -1.3 0.7 0.6
C -0.1 1.6 0.8
H 1.4 -2.4 -0.5
H 1.1 -1.6 -2.0
H -1.4 -2.4 -1.0
H -1.8 0.4 1.5
H -2.1 1.2 0.0
H -0.2 2.6 0.3
H 0.1 1.8 1.9

15
transition state, 45.6 kcal/mol above the reactant
Cl 2.7 1.9 0.7
C 1.2 1.1 0.4
C 1.0 -0.2 -0.1
C 0.6 -2.1 -1.3
C -0.7 -1.5 -0.9
C -0.4 -0.5 -0.0
C -1.1 0.6 0.8
C -0.1 1.7 0.8
H 1.3 -2.4 -0.6
H 0.7 -2.4 -2.4
H -1.6 -1.6 -1.4
H -1.3 0.2 1.8
H -2.1 0.8 0.3
H -0.4 2.5 0.1
H -0.0 2.2 1.8

15
product, 31.1 kcal/mol relative to the reactant
Cl 2.7 2.0 1.3
C 1.3 1.2 0.6
C 1.3 -0.0 0.1
C 0.2 -2.3 -1.5
C -0.6 -1.4 -0.9
C -0.1 -0.4 -0.0
C -0.9 0.5 0.7
C -0.1 1.8 0.8
H 1.3 -2.4 -1.2
H -0.2 -3.0 -2.2
H -1.6 -1.4 -1.2
H -1.1 0.2 1.8
H -1.9 0.7 0.3
H -0.3 2.5 -0.0
H -0.1 2.4 1.7

Bond lengths, start to saddle to product (Å; atoms in order): C3–C4 1.53, 2.33, 2.98